Computed reactions and barriers (gas phase, no zero-point energy; relative to the pair in contact; products in contact)

C=[N+]([O-])[O-:3].CSC1[CH2:1][S:2]1>>C=[N+]([O-])[O:3][CH2:1]C(SC)[S-:2]
broken C1-S2; formed C1-O3
activation energy 58 ± 3 kJ/mol; ΔE = -1 ± 3 kJ/mol

CSC1[CH2:1][S:2]1.[O-][N+]([O-])=[CH2:3]>>CSC([CH2:1][CH2:3][N+](=O)[O-])[S-:2]
broken C1-S2; formed C1-C3
activation energy 64 ± 3 kJ/mol; ΔE = -128 ± 3 kJ/mol

CS[CH:2]1C[S:1]1.[O-][N+]([O-])=[CH2:3]>>CS[CH:2](C[S-:1])[CH2:3][N+](=O)[O-]
broken S1-C2; formed C2-C3
activation energy 78 ± 3 kJ/mol; ΔE = -108 ± 3 kJ/mol

C1[S:1][CH:2]1[S:3][CH3:4].C=[N+]([O-])[O-:5]>>C([S-:1])[CH:2]=[S:3].C=[N+]([O-])[O:5][CH3:4]
broken S1-C2, S3-C4; formed C4-O5
activation energy 144 ± 3 kJ/mol; ΔE = 58 ± 3 kJ/mol

* * *

O=[CH:1][O:2]C(F)(F)F.[O-][N+]([O-])=[CH2:3]>>FC(F)(F)[O-:2].O=[N+]([O-])[CH2:3][CH:1]=O
broken C1-O2; formed C1-C3
activation energy 16 ± 3 kJ/mol; ΔE = -107 ± 3 kJ/mol

O=C[O:1][C:2](F)(F)F.[O-][N+]([O-])=[CH2:3]>>F[C-:2](F)F.O=C[O:1][CH2:3][N+](=O)[O-]
broken O1-C2; formed O1-C3
activation energy 288 ± 9 kJ/mol; ΔE = 269 ± 9 kJ/mol